Calculated relative energies of isomers, kcal/mol (gas phase, no zero-point energy; best shapes found; ±0.6 kcal/mol)

CC1(CO)OCCS1 < CC1(S)COCCO1 < CC(=O)COCCS < SCC1COCCO1 < C/C(S)=C/OCCO ≈ CC(=S)COCCO < C=COC(C)(S)CO
0, 7, 10, 11, 19, 19, 21